Loss of ketene, calculated barrier and reaction energy (electronic energies, gas phase; products apart; closed-shell steps only; machine-learned potential, ±3 kJ/mol)

(barrier, reaction energy; kJ/mol)
- C#CO/C(=C/NO)CC → C=C=O.CC=C=CNO: 186, -21
- C#CO/C(=C/NO)CC → C=C=O.CCC#CNO: 190, 0
- C=C(SC(C)=O)C(O)O → C=C=O.CC(=S)C(O)O: 255, 124
- CC(=O)Oc1cncs1 → C=C=O.Oc1cncs1: 269, 146
- CC(=O)C1C=CCN1 → C1=CNCC1.C=C=O: 309, 113
- CC(=O)Nc1cncs1 → C=C=O.N=C1CN=CS1: 347, 198